Lowest calculated barriers found (gas phase, no zero-point energy; reactants and products apart; closed-shell steps only; from a machine-learned potential)

product, barrier, reaction energy (kcal/mol)

**FCC#CBr.OC1CCO1**
FC/C=C(\Br)OC1CCO1	44.7 ± 0.7	-36.7 ± 0.7

---

**O=C1SNC1F.Oc1nnon1**
O=C(Oc1nnon1)C(F)NS	29.3 ± 0.8	-17.8 ± 0.9
O=C1SN([C@]2(O)N=NON2)[C@@H]1F	56.1 ± 0.9	+4.6 ± 0.8

---

**NOC1=C2CO[C@H]2[C@@H]1O**
NO/C(=C\O)C1=COC1	18.1 ± 0.6	-31.0 ± 0.6

---

**C/C(=C/N)c1ccc(CO)o1**
C/C(C=N)=C1/CC=C(CO)O1	37.0 ± 0.8	+15.3 ± 0.8
C/C(=C/N)c1ccco1.C=O	82.7 ± 2.1	+21.5 ± 0.8
C/C(=C/N)C12C=C[C-](CO1)[OH+]2	121.9 ± 0.8	+95.5 ± 0.8

---

**CCC[C@](C)(O)[C@](C)(N)CBr**
CCC[C@](C)(O)C[C@](C)(N)Br	58.2 ± 0.8	-2.1 ± 0.8
CC(N)CBr.CCCC(C)=O	82.2 ± 0.8	+11.1 ± 0.8
CC(=O)C(C)(N)CBr.CCC	92.5 ± 0.8	+10.2 ± 0.8
C.CC/C=C(/O)C(C)(N)CBr	121.2 ± 0.8	+20.2 ± 0.8

---

**C#CSC=C=CO**
O/C=C1\C=[C-][S+]=C1	19.2 ± 0.5	-10.0 ± 0.5
C#CC(O)C=C=S	19.7 ± 0.5	-12.1 ± 0.5
C#CS/C=C\C=O	46.9 ± 0.5	-24.9 ± 0.5

---

**CC1CCP(C)N1**
C=CCCP(C)N	74.6 ± 0.5	+15.2 ± 0.5
C/C=C/CP(C)N	86.1 ± 0.5	+11.3 ± 0.5
C=PNC(C)CC	90.2 ± 0.5	+19.2 ± 0.5
CCC(C)/N=P\C	96.5 ± 0.5	+20.6 ± 0.5
C/C=N/P(C)CC	102.0 ± 0.5	+13.6 ± 0.5

---

**C=C(F)C(=C)C(O)NO**
C=C(F)C(=C)C=O.NO	45.6 ± 0.6	+14.1 ± 0.6
ONC(O)C1=C(F)CC1	46.8 ± 0.7	+9.1 ± 0.6
C=C(F)C(=C)/C=N/O.O	59.6 ± 0.6	+2.7 ± 0.6
C=C(F)C(=C)/C=N\O.O	64.2 ± 0.6	+5.5 ± 0.6
C=C(F)C(=C)C(=N)O.O	66.4 ± 0.6	-34.7 ± 0.6